Calculated reactions, lowest barriers found (gas phase, electronic energies; reactants and products apart; from a machine-learned potential)

reaction, barrier, reaction energy (kJ/mol)
CC(Cl)N(N)O.N=C/N=C\Cl>>C[C@@H](Cl)N(O)N[C@H](Cl)/N=C\N  46 ± 3  -93 ± 3
CC(Cl)N(N)O.N=C/N=C\Cl>>N/C=N\[C@@H](Cl)C[C@@H](Cl)N(N)O  198 ± 3  -114 ± 3
CC(Cl)N(N)O.N=C/N=C\Cl>>CC(Cl)N(N)O.N=CN[C]Cl  295 ± 3  122 ± 3
CC[C@@H](C)C#CC[C@H](C)N>>C=C=CC(C)CC.CC=N  219 ± 3  92 ± 3
CC[C@@H](C)C#CC[C@H](C)N>>C.CCC(C)C#CCC=N  376 ± 9  75 ± 3